Computed barriers for different R in [R]C=C=C with vinyl alcohol (addition) (electronic energies, gas phase; relative to separate molecules; lowest routes found)

R = 2-thienyl: C=C=Cc1cccs1.C=CO → C#C[C@H](c1cccs1)[C@@H](C)O

R,barrier / kJ/mol,reaction energy / kJ/mol
fluoro,144 ± 2,-114 ± 2
cyano,152 ± 2,-88 ± 2
2-thienyl,157 ± 3,-85 ± 3
H,157 ± 1,-105 ± 1
chloro,159 ± 2,-99 ± 2